Loss of formaldehyde: 6 computed examples (gas phase, no zero-point energy; products apart; closed-shell steps only; from a machine-learned potential, ±3 kJ/mol)

(reaction energy; kJ/mol)
CCC(/C=C/CCl)OC | C=O.CC/C=C/CCCl | 45
C/C(O)=C(\C)C(N)CO | C/C(=C\N)C(C)O.C=O | 97
C#C/C=C(\OC)C(C)N | C#C/C=C/C(C)N.C=O | 58
COC(=S)/C(C)=C\CO | C=C(C)C(=S)OC.C=O | 74
CSN(CN)C(C)(C)CO | C=O.CSN(CN)C(C)C | 89
O=C(CO)CCBr | C=O.O=CCCBr | 113